Calculated reactions, lowest barriers found (gas phase, electronic energies; reactants and products apart; ±0.7 kcal/mol)

Start: C=[N+](C)[O-].CSCO[N+](=O)[O-]
  C=[N+](C)[O-].CSC=O.O=NO   barrier 39.4 kcal/mol, ΔE = -27.5 kcal/mol

* * *

Start: C#CCOS(=O)(=O)[O-]
  [C-]#CCOS(=O)(=O)O   barrier 41.6 kcal/mol, ΔE = 37.5 kcal/mol  ([1,6] hydrogen shift)
  O=S(=O)([O-])OC1=CC1   barrier 58.4 kcal/mol, ΔE = 16.5 kcal/mol

* * *

Start: CCC1(C)C=C(S)SC1
  CCC(C)(C=C=S)CS   barrier 48.4 kcal/mol, ΔE = 20.8 kcal/mol
  CCC1(C)CSC(=S)C1   barrier 52.1 kcal/mol, ΔE = -9.8 kcal/mol  ([1,3] hydrogen shift)
  C=C.CC1=CC(S)SC1   barrier 63.6 kcal/mol, ΔE = 27.3 kcal/mol  (loss of ethylene)
  CCC/C(C)=C\C(=S)S   barrier 76.2 kcal/mol, ΔE = 9.0 kcal/mol

* * *

Start: C=C1N[C@H](C)NC[C@@]1(C)N
  C/C=N/CC(C)(N)C(C)=N   barrier 50.1 kcal/mol, ΔE = 4.8 kcal/mol
  C/C=N\CC(C)(N)C(C)=N   barrier 57.9 kcal/mol, ΔE = 8.2 kcal/mol
  C=C(/N=C\C)C(C)(N)CN   barrier 64.6 kcal/mol, ΔE = 15.4 kcal/mol
  CC1=N[C@H](C)NC[C@@]1(C)N   barrier 66.0 kcal/mol, ΔE = -4.1 kcal/mol  ([1,3] hydrogen shift)
  C=CNC(=C)C(C)(N)CN   barrier 74.4 kcal/mol, ΔE = 13.8 kcal/mol
  C=C(NC(C)NC)C(C)=N   barrier 103.0 kcal/mol, ΔE = 11.0 kcal/mol